Easiest reactions found, calculated (gas phase, electronic energies; products apart; closed-shell steps only; ±1.2 kJ/mol)

reaction, barrier, reaction energy (kJ/mol)
CCCC(=O)OC>>C=C.C=C(O)OC  305  216
CCCC(=O)OC>>CC/C=C(/O)OC  314  122
CCCC(=O)OC>>CCC=C=O.CO  324  178
CCCC(=O)OC>>CC/C=C(\O)OC  327  109
CCCC(=O)OC>>C=CC.CO[C]O  379  306
CCCC(=O)OC>>CO.O=C1CCC1  384  173
CCCC(=O)OC>>CO[C@]1(O)C[C@@H]1C  393  155
CCCC(=O)OC>>CC1CC1=O.CO  419  257
CCCC(=O)OC>>C=O.CCC[C]O  449  366